[1,4] shift of a group: 6 computed examples (gas phase, electronic energies; closed-shell steps only; machine-learned potential)

barrier, reaction energy in kJ/mol
CN1C2=C(OOF)SCC21 → CN1[C@@H]2C[S+]=C(O[O-])[C@@]21F: 61 ± 9, -345 ± 3
C=C(CC)[C-]1C2O[S+]12 → CCC1=C2SOC2C1: 234 ± 2, 159 ± 2
C=C(N)N(S)SC → CC/C(N)=[N+](\[S-])S: 246 ± 2, -27 ± 2
NC1CSC=NS1 → NC1C[S+]1/N=C\[S-]: 246 ± 2, 127 ± 2
C/C(CSN)=N/N=C=O → CC#[N+]/N=C(/[O-])CSN: 326 ± 3, 117 ± 3
CC([O-])=C=[N+]=O → CON=C=C=O: 333 ± 2, 115 ± 2